Calculated reaction energies (gas phase, electronic energies; products apart; from a machine-learned potential, ±0.6 kcal/mol)

CC1=C[NH:1][CH:2]1C(=N)N>>C/C(C=[NH:1])=[CH:2]\C(=N)N
broken N1–C2
energy change -15.9 kcal/mol

CC1=C[NH:1][CH:2]1C(=N)N>>C/C(C=[NH:1])=[CH:2]/C(=N)N
broken N1–C2
energy change -17.4 kcal/mol

CC1=[CH:1]N[CH:2]1[C:3](N)=[NH:4]>>CC1=[CH:2]N[CH2:1]1.N[C:3]#[N:4]
broken C2–C3, N4–H5; formed C1–H5
energy change 23.4 kcal/mol

CC1=CNC1[C:1](=[NH:2])[NH2:3]>>CC1=CNC1[C:1]#[N:2].[NH3:3]
broken C1–N3, N2–H4; formed N3–H4
energy change 13.5 kcal/mol

CC1=[CH:1]N[CH:2]1[C:3](=N)[NH2:4]>>CC1=[CH:2]N[CH2:1]1.N=[C:3]=[NH:4]
broken C2–C3, N4–H5; formed C1–H5
energy change 26.9 kcal/mol